Calculated reaction energies (gas phase, no zero-point energy; relative to separate molecules; products apart, ions in contact; closed-shell steps only; machine-learned potential)

Start: CC#CC(C)/C=C\N
* C/C=C1\[C@H](C)[C@H]1C=N, ΔE +2.7 ± 0.6 kcal/mol
* C=C=C1[C@H](C)[C@@H]1CN, ΔE +22.4 ± 0.6 kcal/mol


Start: COC1C(=O)C=CC(=O)/C1=C/[O-]
* CO.O=CC1=C=C([O-])C=CC1=O, ΔE +40.1 ± 0.6 kcal/mol  (loss of methanol)


Start: C/C(N)=C(/C)P(C)CO
* C=O.C[C@H]1P(C)[C@@]1(C)N, ΔE +26.8 ± 0.6 kcal/mol  (loss of formaldehyde)
* C/P=C(\C)C(C)N.C=O, ΔE +27.6 ± 0.6 kcal/mol  (loss of formaldehyde)
* C=O.CP/C(C)=C(\C)N, ΔE +21.2 ± 0.6 kcal/mol  (loss of formaldehyde)
* C[C@H]1P(C)CO[C@]1(C)N, ΔE -10.9 ± 0.6 kcal/mol
* C=C(N)/C(C)=P/C.CO, ΔE +27.7 ± 0.6 kcal/mol  (loss of methanol)


Start: CCC(OCCN)SC
* CCC(O[CH-]C[NH3+])SC, ΔE +64.5 ± 0.6 kcal/mol  ([1,3] hydrogen shift)
* C=CN.CCC(O)SC, ΔE +10.3 ± 0.6 kcal/mol
* C=COC(CC)SC.N, ΔE +12.3 ± 0.6 kcal/mol  (loss of ammonia)
* CC[CH-][S+](C)OCCN, ΔE +41.5 ± 0.6 kcal/mol  ([1,2] shift of a group)


Start: CC1=CCC2OCCN12
* Cc1cccn1CCO, ΔE -10.7 ± 0.6 kcal/mol
* CC1=[N+]2CCO[C-]2CC1, ΔE +39.2 ± 0.6 kcal/mol  (hydrogen shift)
* C=COC1CCC(C)=N1, ΔE +4.4 ± 0.6 kcal/mol
* CCOC1C=CC(C)=N1, ΔE +5.9 ± 0.7 kcal/mol
* CC12CC=CN1CCO2, ΔE 0.0 ± 0.6 kcal/mol
* C=C1[CH-]CC2OCC[NH+]12, ΔE +57.7 ± 0.7 kcal/mol  ([1,3] hydrogen shift)
* CC1=N/CCOC/C=C\1, ΔE +14.4 ± 0.6 kcal/mol
* CC#CCC1NCCO1, ΔE +27.6 ± 0.6 kcal/mol


Start: FC(F)(F)c1ccc(N2C=CNC=C2)cc1
* FC(F)(F)c1ccc(N2[C@H]3C=NC[C@H]32)cc1, ΔE +10.4 ± 1.1 kcal/mol


Start: C=NC1(O)CO1.S=CCOCS
* OC1=NCSC(COCS)OC1, ΔE -51.0 ± 0.8 kcal/mol
* OC1=NCC(COCS)SOC1, ΔE -44.7 ± 0.8 kcal/mol


Start: C=CC(=C)C(C)(N)CO
* CC(N)(CO)C1=CCC1, ΔE +4.9 ± 0.6 kcal/mol  (ring closure (ring of 4))
* C=C1[C@H](C)OC[C@]1(C)N, ΔE -11.7 ± 0.7 kcal/mol
* C=C=CC.CC(=N)CO, ΔE +26.4 ± 0.6 kcal/mol
* C=CC(=C)C(=C)CO.N, ΔE +16.7 ± 0.6 kcal/mol  (loss of ammonia)
* C=C1[C@H](C)N[C@@]1(C)CO, ΔE +5.5 ± 0.6 kcal/mol
* C=CC(=C)C(C)=N.CO, ΔE +18.0 ± 0.6 kcal/mol  (loss of methanol)


Start: N#CN1C=CNC=C1
* N#CN1[C@H]2C=[NH+][CH-][C@H]21, ΔE +31.5 ± 0.8 kcal/mol  (ring closure (ring of 3))
* C#N.c1cnccn1, ΔE -13.8 ± 0.8 kcal/mol  (loss of hydrogen cyanide)
* N#C[N+]1=CCN=C[CH-]1, ΔE +25.1 ± 0.8 kcal/mol  ([1,2] hydrogen shift)
* C#C.N#C/N=C/C=N, ΔE +45.6 ± 0.7 kcal/mol  (retro-[4+2] cycloaddition)


Start: C#CC(S)CC.NC1CN=C1Cl
* C#C[C@H](CC)S[C@]1(Cl)NC[C@@H]1N, ΔE -21.0 ± 0.8 kcal/mol  (addition)
* C=C(C(S)CC)N1CC(N)=C1Cl, ΔE -30.0 ± 0.8 kcal/mol  (addition)
* C#C[C@H](CC)SC1=NC[C@@H]1N.Cl, ΔE -7.8 ± 0.8 kcal/mol
* C=C([C@H](S)CC)[C@@]1(Cl)N=C[C@H]1N, ΔE -32.5 ± 0.8 kcal/mol  (addition)
* C#C[C@H](CC)S[C@@H](N)C/N=C/Cl, ΔE -24.6 ± 0.8 kcal/mol


Start: C=CC(=C/C)/C(C)=N/N
* C=CC(C=C)=C(C)NN, ΔE +11.5 ± 0.6 kcal/mol  ([1,5] hydrogen shift)
* C=CC1(C=C)C(C)N1N, ΔE +28.7 ± 0.6 kcal/mol
* C.C=C/C([C]N=N)=C/C, ΔE +39.8 ± 0.6 kcal/mol  (loss of methane)


Start: C=C1[C@H](N)C(N)=C[C@@]1(C)S
* C=C1C(C)=CC(N)=C1N.S, ΔE +15.1 ± 0.7 kcal/mol  (loss of hydrogen sulfide)